Computed reactant, transition state and product (gas phase, electronic energies; machine-learned potential, ±3 kJ/mol)

C=C=C(N)OC(C)SC → C=CC(N)=O.C=CSC

20
reactant, positions in Å
C -3.095 -1.526 -0.266
C -2.010 -0.820 -0.464
C -0.981 -0.041 -0.702
N -0.399 0.180 -1.961
O -0.472 0.754 0.304
C 0.681 0.282 0.993
C 0.560 -1.142 1.489
S 2.211 0.436 0.021
C 2.145 2.211 -0.288
H -3.049 -2.551 0.081
H -4.080 -1.107 -0.439
H -0.808 -0.413 -2.667
H 0.605 0.053 -1.926
H 0.765 0.974 1.830
H 1.389 -1.361 2.159
H -0.378 -1.263 2.027
H 0.578 -1.852 0.665
H 2.977 2.455 -0.942
H 2.244 2.764 0.643
H 1.208 2.464 -0.779

20
transition state, 132 kJ/mol above the reactant
C -3.044 -1.316 0.321
C -1.852 -0.885 -0.045
C -1.139 0.118 -0.688
N -0.880 0.037 -2.047
O -0.517 0.981 0.007
C 1.100 0.087 0.924
C 0.665 -1.252 1.169
S 2.391 0.378 -0.182
C 2.344 2.176 -0.252
H -3.163 -2.221 0.904
H -3.950 -0.776 0.064
H -1.154 -0.817 -2.500
H 0.024 0.386 -2.315
H 0.933 0.851 1.668
H 0.476 -1.468 2.215
H -0.437 -1.340 0.664
H 1.254 -2.021 0.676
H 3.182 2.495 -0.867
H 2.453 2.589 0.747
H 1.402 2.497 -0.688

20
product, -122 kJ/mol relative to the reactant
C -2.552 -1.305 -1.039
C -1.755 -0.567 -0.266
C -1.270 0.790 -0.624
N -1.176 1.069 -1.957
O -1.014 1.620 0.234
C 1.221 -0.426 1.563
C 1.282 -1.484 2.374
S 1.917 -0.409 -0.043
C 2.257 1.356 -0.195
H -2.905 -2.271 -0.711
H -2.893 -0.954 -2.003
H -1.061 0.310 -2.603
H -0.751 1.947 -2.196
H 0.665 0.465 1.829
H 0.765 -1.472 3.322
H -1.454 -0.902 0.716
H 1.833 -2.375 2.108
H 2.610 1.522 -1.211
H 3.030 1.660 0.506
H 1.342 1.921 -0.026

Bond lengths, start to saddle to product (Å; atoms in order): O5–C6 1.42, 2.06, 3.31; C7–H16 1.09, 1.22, 3.25; C2–H16 3.01, 1.65, 1.08